Isomers by computed energy, kcal/mol (gas phase, electronic energies; best shapes found; ±0.7 kcal/mol)

COC#C/C=N\CC=O < COC1=C=CN2CC2O1 < C#C[C@@H](OC)O[C@@H]1C=N1
0, 22, 29